Computed reactions, easiest found (gas phase, electronic energies; products apart; closed-shell steps only)

CSC(O)(Br)CN

| product | reaction energy (kJ/mol) | barrier (kJ/mol) |
|---|---|---|
| Br.CSC(=O)CN | 5 ± 2 | 62 ± 2 |
| Br.CS/C(O)=C/N | 65 ± 2 | 136 ± 2 |
| CS/C(Br)=C/N.O | 39 ± 2 | 322 ± 2 |


C1C[C@@H]([C@H]2CN2)O1

| product | reaction energy (kJ/mol) | barrier (kJ/mol) |
|---|---|---|
| C=C.O=CC1CN1 | 22 ± 2 | 257 ± 2 |
| C=CC1CN1.C=O | 50 ± 2 | 270 ± 2 |
| C1C[C@H]2NC[C@@H]2O1 | 44 ± 2 | 299 ± 9 |
| OCC/C=C1/CN1 | 0 ± 2 | 307 ± 2 |
| C=C[C@H](O)[C@H]1CN1 | -45 ± 2 | 392 ± 2 |
| OC/C=C\C1CN1 | -28 ± 2 | 395 ± 2 |


CC/C=C(\CN)ONC

| product | reaction energy (kJ/mol) | barrier (kJ/mol) |
|---|---|---|
| C=N.CCCC(=O)CN | -133 ± 3 | 130 ± 3 |
| CCC(NC)C(=O)CN | -195 ± 3 | 146 ± 9 |
| CCCC1(ONC)CN1 | 36 ± 3 | 309 ± 3 |
| C.C=C/C(=C\N)ONC | 71 ± 3 | 339 ± 9 |